Easiest reactions found, calculated (gas phase, no zero-point energy; products apart; machine-learned potential)

product, barrier, reaction energy (eV)

C=C1CN1C(=O)ON(C)C
C=C1CN1C(=O)O.C=NC	1.65 ± 0.03	-0.89 ± 0.03
CN(C)OC(=O)N=C1CC1	1.85 ± 0.09	-0.15 ± 0.03  ([1,3] shift of a group)
C#CCNC(=O)ON(C)C	3.28 ± 0.03	-0.44 ± 0.03